Calculated reaction energies (electronic energies, gas phase; reactants and products apart; from a machine-learned potential, ±0.8 kcal/mol)

reactant: F[B-](F)(F)[N+]#CCC1CCC1
product: FB(F)/N=C(\F)CC1CCC1
reaction energy: 20.6 kcal/mol

reactant: F[B-](F)(F)[N+]#CCC1CCC1
product: C=C.C=CCC#[N+][B-](F)(F)F
reaction energy: 25.3 kcal/mol

reactant: F[B-](F)(F)[N+]#CCC1CCC1
product: FC1CCCC1.[C-]#[N+]B(F)F
reaction energy: 34.2 kcal/mol

reactant: F[B-](F)(F)[N+]#CCC1CCC1
product: C=CCCCC#[N+][B-](F)(F)F
reaction energy: -3.2 kcal/mol

reactant: F[B-](F)(F)[N+]#CCC1CCC1
product: C=C=[N+](C1CCC1)[B-](F)(F)F
reaction energy: 22.0 kcal/mol

reactant: F[B-](F)(F)[N+]#CCC1CCC1
product: F[B-](F)(F)[NH+]=C=CC1CCC1
reaction energy: 21.2 kcal/mol

reactant: F[B-](F)(F)[N+]#CCC1CCC1
product: F[B-](F)(F)/[NH+]=C1\CC12CCC2
reaction energy: 25.7 kcal/mol


reactant: C=C(Cl)CO.CN(O)C(F)Cl
product: CN(O[C@](C)(Cl)CO)[C@H](F)Cl
reaction energy: -23.2 kcal/mol

reactant: C=C(Cl)CO.CN(O)C(F)Cl
product: CN(O[C@](C)(Cl)CO)[C@@H](F)Cl
reaction energy: -23.6 kcal/mol

reactant: C=C(Cl)CO.CN(O)C(F)Cl
product: CN(OC[C@H](Cl)CO)[C@H](F)Cl
reaction energy: -16.4 kcal/mol


reactant: C=C(C)C(=S)CC
product: CCC1=C(C)CS1
reaction energy: 2.0 kcal/mol

reactant: C=C(C)C(=S)CC
product: CC[C@]12C[C@@]1(C)S2
reaction energy: 23.6 kcal/mol

reactant: C=C(C)C(=S)CC
product: C=C(C)/C(S)=C/C
reaction energy: 3.0 kcal/mol

reactant: C=C(C)C(=S)CC
product: C=C.CC(C)=C=S
reaction energy: 32.3 kcal/mol